Computed activation energies (gas phase, no zero-point energy; from a machine-learned potential)

Start: O=C=C=C1N=CC1=O
1. C#N.O=C=C=C=C=O; Ea = 42.8 ± 2.1 kcal/mol  (retro-[2+2] cycloaddition)
2. O=C=C=C1C=NC1=O; Ea = 55.1 ± 0.6 kcal/mol
3. [C-]#[N+]C(=C=C=O)C=O; Ea = 56.3 ± 0.6 kcal/mol
4. O=C1C#CN=CC1=O; Ea = 60.7 ± 0.6 kcal/mol  ([1,3] shift of a group)
5. N#CC(O)=C=C=C=O; Ea = 84.9 ± 2.1 kcal/mol